Calculated reactions (gas phase, no zero-point energy; relative to separate molecules; from a machine-learned potential)

**CC(Br)=C=O.CN1CC[SiH2]1**

| product | barrier (kJ/mol) |
|---|---|
| C/C(Br)=C1\O[SiH2]CCN1C | 13 ± 3 |
| CN1CCC(=O)C(C)(Br)[SiH2]1 | 100 ± 3 |

**C=C=C(F)C(Br)COC**

| product | barrier (kJ/mol) |
|---|---|
| Br.C#C/C(F)=C\COC | 197 ± 3 |
| Br.C=C=C(F)/C=C/OC | 219 ± 9 |
| Br.C=C=C(F)/C=C\OC | 230 ± 9 |
| CC#CF.CO/C=C/Br | 261 ± 3 |
| C=C=C=C(Br)COC.F | 303 ± 3 |
| C.C=C=C(F)C(Br)C=O | 375 ± 9 |